Easiest reactions found, calculated (gas phase, no zero-point energy; products apart; machine-learned potential)

C=NSC(C)C(C)=N

| product | barrier (kJ/mol) | reaction energy (kJ/mol) |
|---|---|---|
| C/C=C(/C)NCN=S | 115 ± 2 | +92 ± 9 |
| C=CC(C)=N.CN=S | 231 ± 2 | +163 ± 9 |
| C=NSC(C)C(=C)N | 290 ± 2 | +12 ± 2 |

* * *

CC(/C=C/P)=C\CCN

| product | barrier (kJ/mol) | reaction energy (kJ/mol) |
|---|---|---|
| C/C(=C\CCN)C1CP1 | 203 ± 9 | -3 ± 3 |
| C=CC(C)/C=C/P.C=N | 239 ± 3 | +120 ± 3 |

* * *

FCC1=C=C(Cl)OCC1

| product | barrier (kJ/mol) | reaction energy (kJ/mol) |
|---|---|---|
| C=C.O=C(Cl)C#CCF | 131 ± 3 | +8 ± 3 |
| C=C(C#CCl)CF.C=O | 181 ± 3 | +60 ± 3 |
| O=CCC(C#CCl)CF | 214 ± 3 | -61 ± 3 |